[1,2] shift of a group: 6 computed examples (electronic energies, gas phase; closed-shell steps only; from a machine-learned potential)

reaction energy, barrier in eV
CCNC(S)=C=O>>CC[NH+]=C=C([O-])S  0.53 ± 0.02  1.16 ± 0.02
C#C[C@@](S)(Br)[C@@H](C)O>>C#C[C-]([SH+]Br)C(C)O  0.89 ± 0.02  1.48 ± 0.09
CS(=O)CC(=O)C[N+](=O)[O-]>>CS(=O)CC(=O)CON=O  0.04 ± 0.03  2.76 ± 0.03
O=C(CN[N+](=O)[O-])C[N+](=O)[O-]>>O=NOCC(=O)CN[N+](=O)[O-]  0.03 ± 0.03  2.80 ± 0.03
COC(C)(Cl)PC>>CO[PH](C)=C(C)Cl  0.47 ± 0.02  2.82 ± 0.02
O=C(CS)C[N+](=O)[O-]>>O=NOCC(=O)CS  0.03 ± 0.02  2.83 ± 0.02